Computed barriers and reaction energies (electronic energies, gas phase; products apart; closed-shell steps only; machine-learned potential)

CC[CH:1](C)[CH2:2][Cl:3]>>CC[C:1](C)=[CH2:2].[ClH:3]
broken C1–H4, C2–Cl3; formed Cl3–H4
activation energy 59.2 ± 0.4 kcal/mol; reaction energy +17.1 ± 0.4 kcal/mol

CC[CH:1](C)[CH2:2][Cl:3]>>CC[C:1](C)([CH3:2])[Cl:3]
broken C1–H4, C2–Cl3; formed C1–Cl3, C2–H4
activation energy 62.9 ± 0.5 kcal/mol; reaction energy -4.2 ± 0.4 kcal/mol

CC[CH:2]([CH3:1])[CH2:3][Cl:4]>>CC[CH:2]([CH2:3][CH3:1])[Cl:4]
broken C1–C2, C3–Cl4; formed C1–C3, C2–Cl4
activation energy 71.2 ± 0.4 kcal/mol; reaction energy -1.9 ± 0.4 kcal/mol

CC[CH:2]([CH3:1])[CH2:3]Cl>>CC[CH:2]=[CH2:1].Cl[CH3:3]
broken C1–H4, C2–C3; formed C3–H4
activation energy 92.1 ± 2.0 kcal/mol; reaction energy +26.6 ± 0.4 kcal/mol

Cc1ccc([CH:2]2C[O+:1]2[BH2-:3]C)cc1>>Cc1ccc([CH2:2]C[O:1][BH:3]C)cc1
broken O1–C2, B3–H4; formed C2–H4
activation energy 33.1 ± 0.9 kcal/mol; reaction energy -64.8 ± 0.8 kcal/mol

Cc1ccc(C2[CH2:1][O+:2]2[BH2-:3]C)cc1>>Cc1ccc(C([CH3:1])[O:2][BH:3]C)cc1
broken C1–O2, B3–H4; formed C1–H4
activation energy 43.3 ± 0.9 kcal/mol; reaction energy -65.9 ± 0.8 kcal/mol